Partners for CCCC#N: lowest computed barriers found (gas phase, electronic energies; reactants and products apart; closed-shell steps only; from a machine-learned potential, ±2 kJ/mol)

methylborane: CB/N=C\CCC, barrier 23 kJ/mol, ΔE -156 kJ/mol
hydroxyborane: CCC/C=N/BO, barrier 87 kJ/mol, ΔE -115 kJ/mol
vinyl alcohol: CCCC(=N)CC=O, barrier 99 kJ/mol, ΔE -52 kJ/mol
hydrogen bromide: CCCC(=N)Br, barrier 119 kJ/mol, ΔE -20 kJ/mol
2-methoxybutadiene: CCCC1=NCC(OC)=CC1, barrier 153 kJ/mol, ΔE -85 kJ/mol
hydrogen fluoride: CCCC(=N)F, barrier 191 kJ/mol, ΔE -14 kJ/mol
hydrogen sulfide: CCCC(=N)S, barrier 201 kJ/mol, ΔE -19 kJ/mol
dimethylamine: CCCC(=N)N(C)C, barrier 201 kJ/mol, ΔE -49 kJ/mol
methanol: CCCC(=N)OC, barrier 217 kJ/mol, ΔE -50 kJ/mol
trimethylphosphine: C.CC(CC#N)P(C)C, barrier 454 kJ/mol, ΔE -5 kJ/mol